Calculated start, saddle point and product (electronic energies, gas phase; ±0.6 kcal/mol)

CNP(Cl)N=C1CC1 → C=N.Cl/P=N\C1CC1

16
reactant, positions in Å
C -0.800 -0.637 2.407
N 0.566 -1.067 2.138
P 1.458 -0.572 0.830
Cl 1.398 1.550 0.968
N 0.298 -0.876 -0.372
C 0.040 -0.118 -1.342
C -0.683 -0.009 -2.605
C 0.205 1.143 -2.066
H -1.396 -0.794 1.511
H -0.853 0.417 2.686
H -1.216 -1.243 3.208
H 1.132 -1.202 2.960
H -1.754 0.136 -2.573
H -0.318 -0.576 -3.450
H 1.151 1.327 -2.557
H -0.291 2.022 -1.682

16
transition state, 31.1 kcal/mol above the reactant
C 0.304 -1.774 0.371
N 0.972 -1.408 1.482
P 1.667 0.266 1.599
Cl 2.882 0.001 -0.134
N 0.304 0.991 1.147
C -0.366 0.644 0.035
C -1.558 1.282 -0.579
C -0.249 1.142 -1.365
H -0.432 -0.618 0.017
H 0.887 -1.818 -0.540
H -0.505 -2.484 0.489
H 0.468 -1.603 2.340
H -1.823 2.258 -0.203
H -2.385 0.662 -0.891
H 0.355 2.024 -1.509
H -0.236 0.430 -2.177

16
product, 14.3 kcal/mol relative to the reactant
C 0.817 -3.242 1.261
N 0.778 -2.073 1.756
P 1.927 0.245 0.566
Cl 2.290 -1.097 -1.043
N 0.731 1.127 0.217
C -0.204 1.186 -0.834
C -1.625 1.530 -0.471
C -0.767 2.543 -1.167
H -0.049 0.491 -1.650
H 1.321 -3.383 0.310
H 0.372 -4.115 1.736
H 0.282 -2.061 2.645
H -1.823 1.681 0.579
H -2.406 1.043 -1.034
H -0.393 3.365 -0.581
H -0.961 2.754 -2.208

Changing bonds at start, saddle and product (Å; atoms numbered as listed): C1–H9 1.09, 1.42, 4.81; N2–P3 1.66, 1.82, 2.85; C6–H9 3.26, 1.26, 1.08